Loss of ammonia, calculated (gas phase, electronic energies; products apart; closed-shell steps only; ±0.03 eV)

barrier, reaction energy in eV
C=C(CCN)C(C)(O)CC | C=CC(=C)C(C)(O)CC.N | 3.10 | 0.57
CS[SiH2]C(C)CN | C=C(C)[SiH2]SC.N | 2.63 | 0.49
C=C(ON)N(N)CCC | C=C(/N=C\CC)ON.N | 3.43 | -0.39
CCC(C)(C)C(C)(N)F | C=C(F)C(C)(C)CC.N | 3.36 | 0.97
CC(CS)/N=C(\N)CN | CC(CS)N=C=CN.N | 3.60 | 1.68
C=C(CC)C(N)(N)CCN | C=C(CC)C(=N)CCN.N | 2.54 | 0.42
CCCC(CNN)OC | CCCC(C=N)OC.N | 3.29 | -0.60
CN[C@@H](SN)[C@H](N)OC | CN/C(=C\OC)SN.N | 3.15 | 0.69
C=C(C)[C@@H](O)[C@@](N)(O)F | C=C(C)C(O)C(=O)F.N | 1.57 | 0.27
CC[C@@](CCN)(OC)[C@H](N)O | CCC(C=O)(CCN)OC.N | 1.83 | 0.37